Calculated reactions, lowest barriers found (gas phase, electronic energies; relative to separate molecules; closed-shell steps only)

C=CC=C.N#CC1CCC1
1. C=CC(C)N=C=C1CCC1; reaction energy 11.9 ± 0.7 kcal/mol, Ea = 46.2 ± 0.7 kcal/mol  (addition)
2. C=CCCN=C=C1CCC1; reaction energy 14.0 ± 0.7 kcal/mol, Ea = 50.2 ± 0.7 kcal/mol  (addition)
3. C=C=CC/N=C/C1CCC1; reaction energy 15.4 ± 0.7 kcal/mol, Ea = 57.5 ± 0.7 kcal/mol  (addition)
4. N#CC1C/C=C\CCCC1; reaction energy -41.5 ± 0.7 kcal/mol, Ea = 65.9 ± 2.1 kcal/mol

C=[N+](C)CCC#N
1. C[N+]1=CC(=N)CC1; reaction energy -8.1 ± 0.5 kcal/mol, Ea = 67.8 ± 0.5 kcal/mol
2. C=[N+]1CCC(=N)C1; reaction energy -1.4 ± 0.5 kcal/mol, Ea = 68.6 ± 0.6 kcal/mol
3. C=NCCC#[N+]C; reaction energy 12.8 ± 0.5 kcal/mol, Ea = 75.6 ± 0.5 kcal/mol  ([1,5] shift of a group)
4. C[NH+]1CC=C=NC1; reaction energy 44.1 ± 0.5 kcal/mol, Ea = 83.5 ± 0.6 kcal/mol
5. CN1C=[N+]=CCC1; reaction energy -9.9 ± 0.5 kcal/mol, Ea = 87.2 ± 0.5 kcal/mol

CN.N#CC1CCC1
1. CNC(=N)C1CCC1; reaction energy -12.3 ± 0.6 kcal/mol, Ea = 51.6 ± 0.6 kcal/mol  (addition)
2. CNN[C]C1CCC1; reaction energy 57.0 ± 0.6 kcal/mol, Ea = 93.5 ± 0.6 kcal/mol  (addition)

C=CC(=C)C.CCC#N
1. CCC1=NCC=C(C)C1; reaction energy -21.9 ± 0.6 kcal/mol, Ea = 31.6 ± 0.7 kcal/mol  ([4+2] cycloaddition)
2. CCC1=NCC(C)=CC1; reaction energy -21.8 ± 0.6 kcal/mol, Ea = 31.7 ± 0.7 kcal/mol  ([4+2] cycloaddition)
3. C=CC(=C)CC(=N)CC; reaction energy -5.1 ± 0.6 kcal/mol, Ea = 36.9 ± 0.6 kcal/mol  (addition)
4. C=CC(C)CN=C=CC; reaction energy 13.2 ± 0.6 kcal/mol, Ea = 52.6 ± 0.7 kcal/mol  (addition)
5. C=C=C(C)C/N=C/CC; reaction energy 15.9 ± 0.6 kcal/mol, Ea = 58.9 ± 0.6 kcal/mol  (addition)
6. CC(C)=CCCCC#N; reaction energy -22.2 ± 0.6 kcal/mol, Ea = 59.0 ± 2.1 kcal/mol  (addition)
7. C/C=C(/C)CCCC#N; reaction energy -20.7 ± 0.6 kcal/mol, Ea = 60.0 ± 2.1 kcal/mol  (addition)
8. C=C(C)[C@H](C)[C@@H](C)C#N; reaction energy -20.6 ± 0.6 kcal/mol, Ea = 83.9 ± 0.7 kcal/mol  (addition)